Easiest reactions found, calculated (gas phase, no zero-point energy; reactants and products apart; closed-shell steps only)

CNC(CF)CSC

| product | reaction energy (kJ/mol) | barrier (kJ/mol) | kind |
|---|---|---|---|
| CN.CS/C=C/CF | 81 ± 2 | 256 ± 2 | loss of methylamine |
| C=C(CSC)NC.F | 19 ± 2 | 274 ± 2 | loss of hydrogen fluoride |
| C[NH2+]C([CH-]F)CSC | 268 ± 2 | 282 ± 3 | [1,3] hydrogen shift |
| C/N=C/CSC.CF | 71 ± 2 | 383 ± 3 | loss of fluoromethane |
| C/N=C\CF.CSC | 91 ± 2 | 444 ± 2 |  |


C/C(O)=C(/N)C(O)P

| product | reaction energy (kJ/mol) | barrier (kJ/mol) | kind |
|---|---|---|---|
| C/C(O)=C(/N)C=P.O | 25 ± 2 | 230 ± 2 | loss of water |
| CC(O)(O)/C(N)=C\P | -28 ± 2 | 248 ± 2 | [1,3] shift of a group |
| C=C(O)/C(N)=C/P.O | 33 ± 2 | 254 ± 2 | loss of water |
| C=C(O)/C(N)=C\O.P | 89 ± 2 | 254 ± 9 |  |


C=C(C#N)CBr.N=C(F)C=O

| product | reaction energy (kJ/mol) | barrier (kJ/mol) | kind |
|---|---|---|---|
| Br.C=C(C#N)C/N=C(\F)C=O | -3 ± 3 | 83 ± 3 |  |
| N#C/C(=C\Br)CC(O)C(=N)F | -75 ± 3 | 133 ± 3 | addition |
| O=CC1(F)N=C=C(CBr)CN1 | 92 ± 3 | 143 ± 3 | [4+2] cycloaddition |
| N#C/C(=C\Br)CC(N)(F)C=O | -84 ± 3 | 154 ± 3 | addition |
| N#C/C(=C\Br)COCC(=N)F | -28 ± 3 | 179 ± 3 | addition |
| C=C(CBr)C1=NNC(F)=CO1 | 54 ± 3 | 208 ± 3 | [4+2] cycloaddition |
| N=C=C(CBr)CC(=O)C(=N)F | -27 ± 3 | 277 ± 3 | addition |


C=C(C(=O)OC)C(F)=S

| product | reaction energy (kJ/mol) | barrier (kJ/mol) | kind |
|---|---|---|---|
| COC1=C(C(F)=S)CO1 | 121 ± 3 | 203 ± 3 | ring closure (ring of 4) |
| COC(=O)C(=C=S)CF | 21 ± 3 | 240 ± 3 | [1,3] shift of a group |
| C=O.CC(=C=O)C(F)=S | 100 ± 3 | 259 ± 3 | loss of formaldehyde |
| COC(=O)[C@]12C[C@@]1(F)S2 | 148 ± 3 | 268 ± 9 |  |
| O=C1OCC/C1=C(/F)S | -39 ± 3 | 329 ± 3 |  |
| C=C(C=O)C(F)=S.C=O | 143 ± 3 | 348 ± 3 | loss of formaldehyde |